Calculated reactions (gas phase, no zero-point energy; relative to separate molecules; closed-shell steps only)

reaction, barrier (kcal/mol)
C=C(F)C=O.N#COCCl>>FC1=COC(OCCl)=NC1,27.2 ± 0.7
C=C(F)C=O.N#COCCl>>O=C=C(F)C/N=C/OCCl,51.9 ± 0.7
C=C(F)C=O.N#COCCl>>N#COC(F)(C=O)CCCl,58.6 ± 0.7
C=C(NCC)C1CNC=NO1>>CCNC1=CCNC(N=O)C1,49.5 ± 0.8
C=C(NCC)C1CNC=NO1>>CC/N=C1\C[C@@H]2NC[C@H]1ON2,54.5 ± 0.8
C=C(NCC)C1CNC=NO1>>C=C(NCC)C(=O)CNC=N,59.5 ± 2.1
C=C(NCC)C1CNC=NO1>>C=C(NCC)C1CN[C]NO1,69.3 ± 0.8
C=C(NCC)C1CNC=NO1>>C=C(NCC)C(=C)O/N=C\N,88.0 ± 2.2
C=C(NCC)C1CNC=NO1>>C=N/C=N\OCC(=C)NCC,104.6 ± 0.8
COC1=NCC1=N>>CO/C=N/CC#N,78.2 ± 0.5